Calculated barriers (electronic energies, gas phase; relative to separate molecules; closed-shell steps only)

Start: C=CC(C)(SCC)B(C)C
- C/C=C(\C)B(C)C.CC=S: barrier 38.1 ± 0.7 kcal/mol
- CCSC1(C)CCCB1C: barrier 72.8 ± 2.1 kcal/mol

* * *

Start: CC(=O)C/C(=C\C(=O)O)C1CC1
- C=C(/C=C(/O)OC(C)=O)C1CC1: barrier 46.7 ± 0.5 kcal/mol
- C=CC/C(=C/C(=O)O)CC(C)=O: barrier 61.6 ± 2.1 kcal/mol
- C[C@H]1C=C(C2CC2)[C@@H](C(=O)O)O1: barrier 80.3 ± 2.1 kcal/mol

* * *

Start: CC(Cl)(CN=N)[SiH2][SiH3]
- CC1(Cl)CN([SiH3])N[SiH2]1: barrier 36.5 ± 2.1 kcal/mol
- C[C@H](CN=N)[Si@H]([SiH3])Cl: barrier 44.2 ± 0.6 kcal/mol
- C[C@H](CN=N)[Si@@H]([SiH3])Cl: barrier 45.2 ± 0.6 kcal/mol
- CC(C)(Cl)[SiH2][SiH3].N#N: barrier 50.4 ± 2.1 kcal/mol
- C=C(CN=N)[SiH2][SiH3].Cl: barrier 51.2 ± 0.6 kcal/mol
- CC(Cl)(/C=N/N)[SiH2][SiH3]: barrier 62.9 ± 0.6 kcal/mol

* * *

Start: CS/C=C(/c1ccc(C#N)cc1)C1CC1
- CS[C@H]1C(C2CC2)=C2C=CC(C#N)=C[C@@H]21: barrier 52.9 ± 1.1 kcal/mol

* * *

Start: COc1ccc(/C=C(\B(O)O)C2CC2)cc1
- COC1=CCC2(C=C1)C=C(C1CC1)B(O)O2: barrier 73.6 ± 1.2 kcal/mol

* * *

Start: C[C@H](CN)[C@H](C=O)CO
- C[C@@H]1CN[C@@H](O)[C@@H]1CO: barrier 34.2 ± 0.7 kcal/mol
- C=O.CC(/C=C/O)CN: barrier 43.6 ± 0.6 kcal/mol
- C=O.CC(/C=C\O)CN: barrier 50.6 ± 0.6 kcal/mol
- C=C(C=O)C(C)CN.O: barrier 64.2 ± 0.6 kcal/mol
- C=CCN.O/C=C\CO: barrier 64.5 ± 0.6 kcal/mol
- CC(CN)/C(=C\O)CO: barrier 73.2 ± 0.6 kcal/mol
- C=C(C)C(C=O)CO.N: barrier 75.7 ± 0.6 kcal/mol
- C=O.CC(CN)CC=O: barrier 97.4 ± 0.6 kcal/mol
- C=N.CCC(C=O)CO: barrier 110.9 ± 0.7 kcal/mol

* * *

Start: CC1(C)COCSS1
- CC1(C)COCS1=S: barrier 57.9 ± 2.1 kcal/mol
- CC(C)(S)COC=S: barrier 64.9 ± 2.1 kcal/mol
- CC(C)=COCSS: barrier 67.1 ± 2.1 kcal/mol
- C=C(C)COCSS: barrier 74.9 ± 0.6 kcal/mol
- CC(C)C1OCSS1: barrier 80.3 ± 0.6 kcal/mol
- CC1(C)COC(S)S1: barrier 87.3 ± 2.1 kcal/mol

* * *

Start: C=C/C(=C/C#N)C1CC1
- C=CC1=CCCN=C=C1: barrier 58.2 ± 2.1 kcal/mol

* * *

Start: CC(C)(C)/C=C/C1CC1
- C=C/C=C\CC(C)(C)C: barrier 61.2 ± 0.4 kcal/mol
- C=CC/C=C/C(C)(C)C: barrier 63.3 ± 2.0 kcal/mol
- CCC=C=CC(C)(C)C: barrier 64.0 ± 2.0 kcal/mol
- C=C(C)/C=C/C(C)(C)C: barrier 71.0 ± 2.0 kcal/mol
- CC(C)(C)CC=C1CC1: barrier 89.3 ± 0.4 kcal/mol
- CC(C)C/C=C/C1CC1: barrier 138.7 ± 0.7 kcal/mol

* * *

Start: CCC(C)=C=C(CO)N=O
- C=O.CCC(C)=C=C=NO: barrier 47.6 ± 0.7 kcal/mol
- C=O.CCC(C)C#CN=O: barrier 55.1 ± 0.7 kcal/mol
- C/C=C(C)/C=C(/CO)N=O: barrier 61.6 ± 0.7 kcal/mol
- CC/C(C)=C/C(=C/O)N=O: barrier 62.5 ± 0.7 kcal/mol
- C=O.CCC(C)=C=CN=O: barrier 93.0 ± 0.7 kcal/mol

* * *

Start: CN[SiH](C)C.FC#CCl
- CN[Si](C)(C)/C(Cl)=C\F: barrier 17.0 ± 0.7 kcal/mol

* * *

Start: C/C=C(\C)B(C)N
- C/C=C\C.CB=N: barrier 76.6 ± 0.5 kcal/mol